Computed activation energies (gas phase, no zero-point energy; closed-shell steps only; from a machine-learned potential)

Start: CN1CC1(Br)C(=O)Cl
→ C=[N+](C)/C(Br)=C(/[O-])Cl: activation energy 28.6 ± 0.6 kcal/mol  (ring opening)
→ C=NC/C(Br)=C(\O)Cl: activation energy 39.8 ± 0.6 kcal/mol
→ CN1CC1(Cl)C(=O)Br: activation energy 43.4 ± 0.6 kcal/mol
→ C/N=C(/CBr)C(=O)Cl: activation energy 49.3 ± 2.1 kcal/mol
→ C/N=C(/Br)CCl.[C-]#[O+]: activation energy 59.6 ± 0.6 kcal/mol  (loss of carbon monoxide)
→ CN1CC(=O)C1(Cl)Br: activation energy 71.6 ± 0.6 kcal/mol

* * *

Start: C/N=C(/N)CC(N)(F)[SiH3]
→ CNC(=N)CC(N)(F)[SiH3]: activation energy 43.9 ± 0.6 kcal/mol  ([1,3] hydrogen shift)
→ CC(N)(F)[SiH3].CN=C=N: activation energy 98.8 ± 0.6 kcal/mol

* * *

Start: N#CC12CCNB1N2
→ N=C=C1CCNB=N1: activation energy 77.7 ± 0.6 kcal/mol

* * *

Start: CC1OCC(=O)NS1
→ CC1OCC(O)=NS1: activation energy 41.0 ± 0.6 kcal/mol  ([1,3] hydrogen shift)
→ C=COCC(=O)NS: activation energy 59.1 ± 0.6 kcal/mol
→ C/C=[O+]/CC(=O)N[S-]: activation energy 60.3 ± 2.1 kcal/mol  (ring opening)
→ C=CSNC(=O)CO: activation energy 66.3 ± 0.6 kcal/mol
→ CC(=S)OCC(=N)O: activation energy 66.6 ± 0.6 kcal/mol
→ CC1OCC([O-])=N[SH+]1: activation energy 68.2 ± 0.6 kcal/mol  ([1,2] hydrogen shift)
→ CC1OC=C(O)NS1: activation energy 69.5 ± 0.6 kcal/mol  ([1,3] hydrogen shift)
→ CC(=S)OCC(N)=O: activation energy 74.0 ± 0.6 kcal/mol

* * *

Start: OC1OCCNO1
→ O=COCCNO: activation energy 42.2 ± 0.5 kcal/mol
→ O=CONCCO: activation energy 42.6 ± 0.5 kcal/mol
→ N=CCOC(O)O: activation energy 62.7 ± 2.1 kcal/mol
→ NCCOC(=O)O: activation energy 63.3 ± 2.1 kcal/mol
→ N[C@@H]1CO[C@H](O)O1: activation energy 80.5 ± 0.5 kcal/mol

* * *

Start: CC#CC1=COCC1C
→ CC#C[C@@]1(C=O)C[C@H]1C: activation energy 55.3 ± 2.0 kcal/mol  ([1,3] shift of a group)
→ CC#CC(C=O)=C(C)C: activation energy 64.3 ± 0.4 kcal/mol

* * *

Start: CC[C@@H]1S[C@@](N)(Br)[C@H]1C
→ CC[C@@H]1SC(=[NH2+])[C@H]1C.[Br-]: activation energy 12.0 ± 0.6 kcal/mol  (dissociation)
→ CC[C@H](S)[C@H](C)C(=N)Br: activation energy 38.4 ± 0.6 kcal/mol
→ C/C=C/CC.NC(=S)Br: activation energy 61.0 ± 0.6 kcal/mol  (retro-[2+2] cycloaddition)
→ Br.CCC1SC(N)=C1C: activation energy 71.8 ± 0.6 kcal/mol  (loss of hydrogen bromide)

* * *

Start: N=C1CBC(=O)C1=O
→ N=C1C[BH-](C#[O+])C1=O: activation energy 12.7 ± 0.6 kcal/mol  ([1,2] shift of a group)
→ N=C1CBOC1=C=O: activation energy 36.5 ± 0.6 kcal/mol  ([1,3] shift of a group)